Isomers, calculated energies in kcal/mol (electronic energies, gas phase; best shapes found; ±0.6 kcal/mol)

| isomer | energy |
|---|---|
| CCC1CN(C)C(Cl)=N1 | 0.0 |
| CCC1CN=C(Cl)N1C | 0.3 |
| CCC/C=N/C(Cl)=N/C | 11.3 |
| CCC(CCl)N=C=NC | 11.6 |
| C=C(CC)/N=C(/Cl)NC | 11.8 |
| C/C=C\C/N=C(/Cl)NC | 17.4 |
| CCC1CN1/C(Cl)=N/C | 24.1 |

| isomer | energy |
|---|---|
| N#CC/C=N/Cc1cccs1 | 0.0 |
| N#CC[C@H]1N[C@H]1c1cccs1 | 7.6 |
| N#C/C=C/N/C=C1\CC=CS1 | 13.5 |
| N#CC[C@@H]1C=C2C=C[C@H](N1)S2 | 54.2 |

| isomer | energy |
|---|---|
| NC1(Br)CCPCC1 | 0.0 |
| CC1(CBr)CCPN1 | 3.6 |
| NC1(CBr)CCPC1 | 8.4 |
| CCPCC(=N)CBr | 21.8 |
| CPCCC(=N)CBr | 22.0 |
| [NH3+]C1([CH-]Br)CCPC1 | 70.2 |

| isomer | energy |
|---|---|
| C[C@H]1CSO[C@@H](C)C1=O | 0.0 |
| C[C@@H](C=S)C(=O)[C@H](C)O | 0.6 |
| CC[C@H]1SO[C@@H](C)C1=O | 1.6 |
| CC1=C(O)C(C)OSC1 | 9.2 |
| CC1=C(O)C(C)CSO1 | 10.9 |
| C=CC(=O)C(C)CSO | 12.9 |